Computed barriers and reaction energies (electronic energies, gas phase; products apart, ions in contact; closed-shell steps only; machine-learned potential)

C=NC1=C(C)[CH2:1][CH:2]1C=N>>C=N/C(C(C)=[CH2:1])=[CH:2]/C=N
broken C1–C2
Ea = 1.57 ± 0.03 eV, energy change -0.21 ± 0.03 eV

N=CC1CC([CH3:2])=C1N=[CH2:1]>>N=CC1CC(=[CH2:2])/C1=N\[CH3:1]
broken C2–H3; formed C1–H3
Ea = 1.81 ± 0.03 eV, energy change 0.06 ± 0.03 eV

C=NC1=[C:1](C)C[CH:2]1[CH:3]=[NH:4]>>C=NC1=[CH:2]C[CH:1]1C.[CH:3]#[N:4]
broken C2–C3, N4–H5; formed C1–H5
Ea = 2.18 ± 0.03 eV, energy change 0.65 ± 0.03 eV

C[C:2]1=C(N=[CH2:1])C([CH:3]=[NH:4])C1>>C[C@@:2]12C[C@H]3C1=N[CH2:1][C@H:3]3[NH:4]2
formed C1–C3, C2–N4
Ea = 2.81 ± 0.03 eV, energy change 1.54 ± 0.03 eV

CC1=[C:2](N=[CH2:1])[CH:3]([CH:4]=N)C1>>CC(C[CH:3]=[C:4]=N)=[C:2]=N[CH3:1]
broken C2–C3, C4–H5; formed C1–H5
Ea = 2.84 ± 0.03 eV, energy change 0.56 ± 0.03 eV

CC1=C(N=[CH2:1])C([CH:2]=N)C1>>CC1=C([N-][CH3:1])C([C:2]#[NH+])C1
broken C2–H3; formed C1–H3
Ea = 2.95 ± 0.09 eV, energy change 2.43 ± 0.09 eV


C/[CH:1]=N/[CH2:2][CH:3](CN)[CH2:4]C>>C/[CH:4]=[CH:3]/CN.C[CH2:1]N=[CH2:2]
broken C2–C3, C4–H5; formed C1–H5
Ea = 2.55 ± 0.03 eV, energy change 1.20 ± 0.03 eV

C/C=N/C[CH:1](CC)[CH2:2][NH2:3]>>C/C=N/C[CH2:1]CC.[CH2:2]=[NH:3]
broken C1–C2, N3–H4; formed C1–H4
Ea = 4.50 ± 0.03 eV, energy change 0.95 ± 0.03 eV


C#COC(=[CH2:1])[O:2]/[N:3]=[CH:4]/C>>C#COC([CH3:1])=[O:2].C[C:4]#[N:3]
broken O2–N3, C4–H5; formed C1–H5
Ea = 0.72 ± 0.03 eV, energy change -2.54 ± 0.03 eV

C/C=N/O[C:3]([O:2]C#[CH:1])=[CH2:4]>>C(=[CH2:1])=[O:2].C/C=N/O[C:3]#[CH:4]
broken O2–C3, C4–H5; formed C1–H5
Ea = 2.26 ± 0.03 eV, energy change 0.33 ± 0.03 eV


C(/c1cccc[cH:1]1)=[O+:2]/[CH3:3]>>C1=C[C+](C=[O:2])[CH:1]([CH3:3])C=C1
broken O2–C3; formed C1–C3
Ea = 2.45 ± 0.02 eV, energy change 0.80 ± 0.02 eV


CC1S[NH:1][C:2]1(N)[NH2:3]>>CC(S[NH2:1])[C:2](N)=[NH:3]
broken N1–C2, N3–H4; formed N1–H4
Ea = 1.38 ± 0.02 eV, energy change -0.59 ± 0.02 eV

C[CH:1]1[S:2][NH:3][C:4]1(N)N>>C[CH:1]=[S:2].N[C:4](N)=[NH:3]
broken C1–C4, S2–N3
Ea = 2.22 ± 0.03 eV, energy change -0.12 ± 0.02 eV

NC1(N)N[S:3][CH:2]1[CH3:1]>>NC1(N)N[S:3][CH2:1][CH2:2]1
broken C1–H4, C2–S3; formed C1–S3, C2–H4
Ea = 3.58 ± 0.03 eV, energy change -0.60 ± 0.02 eV


C/C(=C/[CH3:1])[C:2]1(Cl)CC[S:3]1>>C/C(C=[CH2:1])=[C:2](\Cl)CC[SH:3]
broken C1–H4, C2–S3; formed S3–H4
Ea = 1.92 ± 0.03 eV, energy change -0.04 ± 0.03 eV

C/C(=[CH:1]/C)[C:2]1(Cl)C[CH2:3][S:4]1>>C/C([CH2:1]C)=[C:2](\Cl)C[CH:3]=[S:4]
broken C2–S4, C3–H5; formed C1–H5
Ea = 2.13 ± 0.09 eV, energy change 0.01 ± 0.03 eV


CCN(C(N)N)[C:1]1=N[S:2]1>>CCN(C(N)N)[C:1]#[N+][S-:2]
broken C1–S2
Ea = 1.02 ± 0.03 eV, energy change 0.10 ± 0.03 eV

C[CH2:1][N:2](C(N)N)[C:3]1=[N:4][S:5]1>>C/[CH:1]=[N:2]/C(N)N.[C:3](#[N:4])[SH:5]
broken C1–H6, N2–C3, N4–S5; formed S5–H6
Ea = 1.82 ± 0.09 eV, energy change -0.40 ± 0.03 eV

C[CH2:1][N:2](C(N)N)[C:3]1=[N:4][S:5]1>>C/[CH:1]=[NH+:2]\C(N)N.[C:3](#[N:4])[S-:5]
broken C1–H6, N2–C3, N4–S5; formed N2–H6
Ea = 2.01 ± 0.09 eV, energy change -0.95 ± 0.03 eV

CCN(C1=NS1)[CH:1]([NH2:2])[NH2:3]>>CCN(C1=NS1)[CH:1]=[NH:3].[NH3:2]
broken C1–N2, N3–H4; formed N2–H4
Ea = 2.56 ± 0.03 eV, energy change 0.33 ± 0.03 eV

CCN(C(N)[NH2:3])[C:1]1=[N:2]S1>>CCN1[C@H](N)[NH:3][C@@:1]12S[NH:2]2
broken N3–H4; formed C1–N3, N2–H4
Ea = 3.02 ± 0.03 eV, energy change 0.33 ± 0.03 eV


O/N=[C:1]1/C2=C[N:2]1C2>>ON=[C:1]=C1C=[N:2]C1
broken C1–N2
Ea = 0.17 ± 0.09 eV, energy change -4.39 ± 0.09 eV

O/N=C1/C2=C[N:1]1[CH2:2]2>>O/N=C1/C(=[CH2:2])C=[N:1]1
broken N1–C2
Ea = 0.39 ± 0.09 eV, energy change -5.06 ± 0.09 eV